Loss of carbon monoxide, calculated (gas phase, no zero-point energy; products apart, ions in contact; closed-shell steps only; from a machine-learned potential)

barrier, reaction energy in kcal/mol
CPC=O | CP.[C-]#[O+] | 60.5 ± 0.3 | +0.4 ± 0.3
COC(=O)PCC1CCC1 | COPCC1CCC1.[C-]#[O+] | 58.7 ± 0.7 | +9.6 ± 0.7
O=C(F)[Si@@H](F)[C@H]1C=C1S | F[SiH](F)C1C=C1S.[C-]#[O+] | 11.2 ± 0.6 | -36.4 ± 0.6
CC(=O)PCc1ccc(C#N)cc1 | CPCc1ccc(C#N)cc1.[C-]#[O+] | 68.9 ± 0.9 | +2.1 ± 0.9
O=C(O)PCOc1ccccc1 | OPCOc1ccccc1.[C-]#[O+] | 59.1 ± 0.9 | +7.3 ± 0.8
O=C/C=C/C=[OH+] | C=CC=[OH+].[C-]#[O+] | 68.6 ± 0.2 | -7.9 ± 0.2